Calculated reaction energies (gas phase, no zero-point energy; products apart; closed-shell steps only; from a machine-learned potential, ±0.02 eV)

Reactions of N/C(O)=[C-]\N=C1/[S+]2OC12N

| product | reaction energy (eV) |
|---|---|
| NC(=O)C1=N/C(=C(\N)O)S1 | -3.01 |
| NC(=O)C1=N/C(=C(/N)O)S1 | -3.07 |

Reactions of C[SiH2]C(C)OCSN

| product | reaction energy (eV) |
|---|---|
| CC[SiH](C)OCSN | -1.90 |
| C[SiH2]C(C)OC=S.N | -0.22 |
| C=C[SiH2]C.NSCO | 0.55 |
| C[C@H](OCS)[Si@H](C)N | -1.46 |

Reactions of C[C@H]1CC(F)=C=N[C@@H]1O

| product | reaction energy (eV) |
|---|---|
| C[C@H](C=O)C[C@@H](F)C#N | -2.06 |
| C[C@H]1C[C@H](F)[C]N=C1O | 0.00 |
| CC(C=O)CC(F)=C=N | -0.81 |
| CCCC(F)=C=NC=O | -0.79 |

Reactions of CNC(C)SP

| product | reaction energy (eV) |
|---|---|
| CC([S-])[NH+](C)P | 1.28 |
| C/C=N/C.PS | 0.72 |
| CNC(C)=S.P | 0.53 |
| C.C/N=C/SP | 0.60 |